Calculated reaction path (gas phase, no zero-point energy; ±2 kJ/mol)

OCc1cnn[nH]1 → OCc1cn[nH]n1 ([1,5] hydrogen shift)

12
reactant, positions in Å
C 0.03 -0.42 1.41
C -0.19 -0.03 0.11
N -0.91 -1.06 -0.39
N -1.13 -2.02 0.52
N -0.55 -1.63 1.62
C 0.22 1.16 -0.68
O 1.61 1.38 -0.66
H 0.57 0.09 2.19
H -1.29 -1.17 -1.32
H -0.15 1.06 -1.71
H -0.22 2.06 -0.26
H 2.05 0.56 -0.90

12
transition state, 202 kJ/mol above the reactant
C -0.27 -0.25 1.41
C -0.13 0.00 0.05
N -0.51 -1.10 -0.62
N -0.96 -2.02 0.41
N -0.85 -1.44 1.59
C 0.44 1.19 -0.67
O 1.83 1.05 -0.91
H -0.01 0.38 2.24
H -1.67 -1.51 -0.47
H -0.11 1.33 -1.60
H 0.32 2.08 -0.06
H 1.96 0.26 -1.45

12
product, -24 kJ/mol relative to the reactant
C -0.38 -0.12 1.35
C -0.15 0.12 -0.02
N -0.70 -0.88 -0.71
N -1.22 -1.65 0.23
N -1.07 -1.25 1.48
C 0.61 1.21 -0.70
O 1.99 0.92 -0.80
H -0.10 0.46 2.21
H -1.72 -2.49 0.00
H 0.17 1.38 -1.68
H 0.54 2.13 -0.12
H 2.09 0.12 -1.32

Bond lengths, start to saddle to product (Å; atoms in order): N3–H9 1.00, 1.24, 2.04; N4–H9 2.03, 1.25, 1.00